Partners for O=C1C=CC(=O)O1: lowest computed barriers found (gas phase, electronic energies; relative to the pair in contact; products in contact; closed-shell steps only; ±0.5 kcal/mol)

| partner | products | barrier (kcal/mol) | reaction energy (kcal/mol) |
|---|---|---|---|
| acetaldehyde enolate | C=CO.O=C1C=C=C([O-])O1 | 3.9 | 3.3 |
| acetate | CC(=O)OC1C=C([O-])OC1=O | 4.9 | 2.1 |
| nitrite | O=NOC1C=C([O-])OC1=O | 6.0 | 2.4 |
| azide ion | [N-]=[N+]=NC1C=C([O-])OC1=O | 7.1 | 5.8 |
| borohydride | B.O=C1CC=C([O-])O1 | 10.4 | 5.5 |
| acetylium | CC(=O)OC(=O)/C=C\C#[O+] | 17.4 | 16.2 |
| methoxymethyl cation | C=O.C[O+]1C(=O)C=CC1=O | 26.4 | 12.5 |
| nitronium | O=C=C=CC#[O+].O=[N+]([O-])O | 75.5 | 58.9 |